Calculated start, saddle point and product (gas phase, electronic energies; ±0.03 eV)

C=CN(N)C(=C)C(C)C → C/C=N\N.C=C=C(C)C

Start (Å)
C -2.79 -1.57 0.07
C -1.79 -1.00 -0.62
N -1.35 0.32 -0.51
N -1.93 1.01 0.59
C 0.08 0.49 -0.63
C 0.56 1.07 -1.72
C 0.93 -0.03 0.51
C 1.67 1.11 1.23
C 1.93 -1.08 0.02
H -3.07 -2.58 -0.15
H -3.34 -1.02 0.82
H -1.24 -1.55 -1.37
H -1.44 0.77 1.45
H -1.79 2.00 0.41
H 1.62 1.21 -1.86
H -0.11 1.41 -2.50
H 0.26 -0.51 1.22
H 0.97 1.85 1.61
H 2.25 0.72 2.07
H 2.35 1.61 0.55
H 1.41 -1.90 -0.48
H 2.63 -0.64 -0.69
H 2.50 -1.49 0.86

Saddle point (Å), 2.80 eV above the start
C -1.57 -1.35 0.65
C -1.78 -0.82 -0.63
N -1.74 0.48 -0.88
N -2.06 1.28 0.23
C 0.37 0.62 -0.86
C 0.59 1.36 -1.92
C 0.85 -0.06 0.24
C 1.29 0.75 1.45
C 1.70 -1.29 -0.05
H -1.51 -2.43 0.75
H -2.00 -0.86 1.51
H -1.61 -1.43 -1.50
H -1.53 1.03 1.06
H -1.82 2.23 -0.02
H 1.60 1.70 -2.14
H -0.21 1.65 -2.59
H -0.27 -0.75 0.66
H 0.67 1.63 1.59
H 1.25 0.15 2.36
H 2.32 1.09 1.32
H 1.25 -1.90 -0.82
H 2.70 -0.99 -0.39
H 1.82 -1.90 0.85

Product (Å), 0.58 eV from the start
C -1.70 -1.48 0.70
C -2.13 -0.90 -0.61
N -2.35 0.34 -0.82
N -2.20 1.19 0.27
C 1.06 0.85 -0.98
C 0.55 1.43 -2.03
C 1.56 0.25 0.08
C 1.61 0.93 1.42
C 2.10 -1.15 0.02
H -1.64 -2.56 0.65
H -2.40 -1.20 1.49
H -2.29 -1.54 -1.46
H -1.41 0.94 0.86
H -2.07 2.13 -0.08
H 1.17 2.01 -2.70
H -0.50 1.32 -2.26
H -0.71 -1.11 0.99
H 1.23 1.95 1.37
H 1.04 0.37 2.16
H 2.64 0.97 1.78
H 2.00 -1.57 -0.98
H 3.15 -1.16 0.30
H 1.57 -1.80 0.72

Changing bonds at start, saddle and product (Å; atoms numbered as listed): N3-C5 1.44, 2.11, 3.45; C7-H17 1.09, 1.38, 2.80; C1-H17 3.43, 1.43, 1.09